[1,6] hydrogen shift: 7 computed examples (gas phase, no zero-point energy; closed-shell steps only; from a machine-learned potential)

barrier, reaction energy in kcal/mol
- C=C1CC(=C)C1=C(N)OC → C=[O+][C-](N)C1=C(C)CC1=C: 51.5 ± 0.7, 46.5 ± 2.1
- C=C(/N=C\C)/N=C(/C)SO → C/C=N\C(C)=N\C(C)=S=O: 12.9 ± 0.7, -8.9 ± 0.7
- C#COC1=C(C)CC(C)C1=S → C=C=[O+]C1=C([S-])C(C)CC1=C: 44.3 ± 0.8, 36.1 ± 2.2
- C#COC1=C(C)CC(C)C1=S → C=C=[O+]C1=C([S-])C(C)C=C1C: 60.6 ± 0.8, 34.3 ± 2.2
- ClC#COC#CCCl → ClC=C=C=[O+]/[C-]=C/Cl: 52.9 ± 0.6, 26.6 ± 2.1
- C=C(CN)N=C=CC → C=C[C]/N=C(\C)CN: 60.5 ± 0.6, 20.5 ± 0.6
- CP(CN)C(F)=C=N → CP(C[NH3+])[C-](F)C#N: 24.1 ± 0.6, 18.4 ± 0.6